Computed reactions, easiest found (electronic energies, gas phase; products apart; closed-shell steps only; ±0.6 kcal/mol)

reaction, barrier, reaction energy (kcal/mol)
CCC1=C(C)[C@@H]2C[C@H]1CO2 -> C=O.CCC1=CCC=C1C | 32.2 | 14.7
C[C@@H]1SC[C@H](P)NC1=O -> CC(SCC=P)C(=N)O | 51.9 | 22.6
C[C@@H]1SC[C@H](P)NC1=O -> CC(SCC=P)C(N)=O | 56.9 | 10.7
C[C@@H]1SC[C@H](P)NC1=O -> CC(S/C=C/P)C(=N)O | 71.5 | 21.1
C[C@@H]1SC[C@H](P)NC1=O -> CC(C=O)SCC(=N)P | 82.6 | 28.8
C[C@@H]1SC[C@H](P)NC1=O -> CCSCC(P)N=C=O | 101.4 | 12.7
C[C@@H]1SC[C@H](P)NC1=O -> CSC(C)C(=O)/N=C/P | 108.1 | 23.7
CB[C@@H](C)[C@H](C)O -> CB/C(C)=C/C.O | 51.9 | 7.8
CB[C@@H](C)[C@H](C)O -> B=C.CCC(C)O | 61.3 | 46.6
CB[C@@H](C)[C@H](C)O -> CBCC(O)CC | 75.8 | -1.6
CB[C@@H](C)[C@H](C)O -> CBCC.CC=O | 85.5 | 12.9
CNC(C)(C)C(C)C -> CCC.CN=C(C)C | 98.0 | 13.4